[3,3] sigmatropic shift: 12 computed examples (gas phase, electronic energies; closed-shell steps only; machine-learned potential, ±0.7 kcal/mol)

(barrier, reaction energy; kcal/mol)
C[C@H]1OC(=S)[C@@H](O)[C@H]2C=C12 → C/C=C1/[C@@H]2[C@H]1SC(=O)[C@H]2O: 20, -38
C#CSC(C)C(=N)CN → C/C=C(/CN)NC=C=S: 28, -1
CCC1C=CSCC=N1 → C=CN1[C@H](C=S)[C@H]1CC: 37, 27
C=C(NC)C(=O)SC#N → CNC(=C=O)CN=C=S: 40, 15
C#CCOC(N)=O → C=C=COC(N)=O: 42, 0
C=CCC(Cl)(Br)/C(O)=C/CCl → C=CCC(CCl)/C(O)=C(/Cl)Br: 44, 0
C=NCN=C=O → C=NCOC#N: 45, 25
C=CCC(COC=N)C(=N)F → C=CCN/C(F)=C/COC=N: 53, 15
O=C1N[C@H]2N=C(F)[C@@H]12 → N=C1O[C@]2(F)N=C[C@H]12: 58, 17
C=C1OC(=O)C(O)N1C=C=O → C#COCC1=NC(O)C(=O)O1: 59, 29
C=C1[C@@H](C)C=NC[C@H]1C → C=N[C@@H]1C/C(=C\C)[C@H]1C: 67, 25
N#CC(O)Cc1ccccc1 → C=C1C=CC=CC1N=C=CO: 74, 68